Addition, calculated (gas phase, no zero-point energy; relative to separate molecules; closed-shell steps only; machine-learned potential, ±0.7 kcal/mol)

(reaction energy; kcal/mol)
- C=P.N#C/C=C/C(=O)O → CPN=C=C=CC(=O)O: 2.9
- N#C/C=C\CO.c1ccoc1 → N#C[C@@H](/C=C/O)[C@@H]1CC=CO1: -10.9
- CC(=O)C/C=C\C#N.Cl → CC(=O)CC(Cl)CC#N: -18.1
- Br.CC#C/C=C/C#N → C/C(Br)=C\C=C\C#N: -31.9
- N#C/C=C/C(F)F.P → N#CCC(P)C(F)F: -25.7
- COC/C=C\C#N.O=CO → COCCC(C#N)OC=O: -10.1
- Br.COc1ccc(/C=C\C#N)cc1 → COc1ccc(CC(Br)C#N)cc1: -12.3
- C=C(N)C(N)=S.CCCC(=N)Br → CCCC(Br)NCC(=N)C(N)=S: -16.3
- N#Cc1cc[nH]n1.N=C(O)CCN → N=C(/N=C(\O)CCN)c1cc[nH]n1: -13.2
- C#N.COC(=O)/C=C\C#N → COC(=O)CC=C=NC#N: 7.9